Lowest calculated barriers found (gas phase, electronic energies; reactants and products apart; closed-shell steps only)

From CC(CO)C/C=C\O

| product | barrier (kcal/mol) | reaction energy (kcal/mol) |
|---|---|---|
| C[C@H]1CC[C@@H](O)OC1 | 66.0 ± 0.3 | -14.9 ± 0.3 |
| C[C@H]1CO[C@H](CO)C1 | 66.6 ± 0.3 | -4.6 ± 0.3 |
| C[C@H]1CO[C@@H](CO)C1 | 67.3 ± 0.3 | -5.0 ± 0.3 |
| CC(C=O)CCCO | 69.4 ± 0.4 | -4.9 ± 0.3 |
| CC(CO)CCC=O | 70.0 ± 0.3 | -5.7 ± 0.3 |
| C=C(C)C/C=C\O.O | 78.4 ± 0.3 | 12.9 ± 0.3 |
| C=O.CCC/C=C\O | 97.8 ± 0.3 | 24.0 ± 0.3 |
| C#CCC(C)CO.O | 111.3 ± 0.3 | 30.3 ± 0.3 |


From C[C@H](O)[C@@H](CO)[C@H](C)CN

| product | barrier (kcal/mol) | reaction energy (kcal/mol) |
|---|---|---|
| C/C=C(/CO)C(C)CN.O | 71.2 ± 0.7 | 15.1 ± 0.7 |
| C=C([C@H](C)O)[C@H](C)CN.O | 72.0 ± 0.7 | 10.4 ± 0.7 |
| C=N.CC[C@H](CO)[C@H](C)O | 107.8 ± 0.7 | 21.6 ± 0.7 |
| C=CCN.CC(O)CCO | 112.3 ± 0.7 | 23.9 ± 0.7 |


From CC(=O)N=S.CCC1(C)CC1

| product | barrier (kcal/mol) | reaction energy (kcal/mol) |
|---|---|---|
| C/C(O)=N/SCCC1(C)CC1 | 25.6 ± 2.1 | -39.4 ± 2.1 |


From C=N[C@](C)(O)[C@H](C)ON

| product | barrier (kcal/mol) | reaction energy (kcal/mol) |
|---|---|---|
| C=N.CC(=O)C(C)ON | 46.0 ± 0.6 | 14.3 ± 0.6 |
| C[C@@H]1ONCN[C@]1(C)O | 47.6 ± 0.7 | -13.3 ± 0.6 |
| C=NC(C)=O.CC=O.N | 51.4 ± 2.1 | -20.7 ± 0.6 |
| C=NC(C)=O.CCON | 84.1 ± 0.6 | 12.4 ± 0.6 |


From N#CCC(=S)P(O)Cl

| product | barrier (kcal/mol) | reaction energy (kcal/mol) |
|---|---|---|
| N=C1CC(=S)P(Cl)O1 | 49.7 ± 0.6 | -0.2 ± 0.6 |
| Cl.N#CCC(=S)P=O | 49.7 ± 0.6 | 36.1 ± 0.6 |
| N#CC(C=S)P(O)Cl | 53.1 ± 0.6 | 3.6 ± 0.6 |
| N#C/C=C(/S)P(O)Cl | 58.0 ± 0.6 | 0.7 ± 0.6 |
| N#CCC=S.O=PCl | 70.8 ± 2.1 | 15.7 ± 0.6 |
| C=C=NC(=S)P(O)Cl | 72.1 ± 0.6 | 23.1 ± 0.6 |
| OP(Cl)C(=S)C1C=N1 | 72.4 ± 2.1 | 37.3 ± 0.6 |


From CSC(S)(NN)C(C)=O

| product | barrier (kcal/mol) | reaction energy (kcal/mol) |
|---|---|---|
| CC(=O)C(=S)NN.CS | 30.2 ± 0.7 | -0.6 ± 0.6 |
| CSC([S-])([NH2+]N)C(C)=O | 31.5 ± 0.6 | 5.2 ± 0.6 |
| CS[C@]1(NN)S[C@@]1(C)O | 32.4 ± 0.6 | 2.3 ± 0.6 |
| CS/C(=N/N)C(C)=O.S | 42.7 ± 0.6 | 4.6 ± 0.6 |
| C/C(O)=C(\S)NN.C=S | 46.6 ± 0.6 | 35.9 ± 0.6 |
| C=C(O)C(S)(NN)SC | 74.4 ± 0.6 | 14.4 ± 0.6 |


From C=C(C)C(C)(C)C=N

| product | barrier (kcal/mol) | reaction energy (kcal/mol) |
|---|---|---|
| C=C1CC(N)C1(C)C | 52.9 ± 0.6 | 7.8 ± 0.6 |
| C=C=C.CC(C)=CN | 62.8 ± 0.6 | 38.2 ± 0.6 |
| CC1=C(C)C(C)NC1 | 72.5 ± 0.6 | -9.6 ± 0.6 |
| C=C1CNCC1(C)C | 73.4 ± 2.1 | -4.0 ± 0.6 |
| CC1(C)C=NC1(C)C | 78.8 ± 0.6 | 5.5 ± 0.6 |
| CC1CN=CC1(C)C | 87.7 ± 0.6 | -14.3 ± 0.6 |
| C#N.C=C(C)C(C)C | 101.7 ± 2.1 | 9.5 ± 0.6 |


From C=C1OOC1(O)OC

| product | barrier (kcal/mol) | reaction energy (kcal/mol) |
|---|---|---|
| C=C=O.COC(=O)O | 18.5 ± 2.0 | -80.0 ± 0.3 |
| C=C(OO)C(=O)OC | 26.1 ± 0.3 | -21.2 ± 0.3 |


From C/C=N/N(C)SCF

| product | barrier (kcal/mol) | reaction energy (kcal/mol) |
|---|---|---|
| CC/N=N/C.FC=S | 41.6 ± 0.6 | 10.6 ± 0.6 |
| CC/N=N\C.FC=S | 53.8 ± 0.6 | 19.6 ± 0.6 |
| C/N=N/C(C)F.C=S | 60.7 ± 0.6 | 14.5 ± 0.6 |
| C=CNN(C)SCF | 68.6 ± 0.6 | 10.3 ± 0.6 |


From N#CC#CC(=O)F

| product | barrier (kcal/mol) | reaction energy (kcal/mol) |
|---|---|---|
| N#CC1=C(F)C1=O | 58.0 ± 0.5 | 26.9 ± 0.5 |
| N#CC(F)=C=C=O | 63.7 ± 0.5 | 11.8 ± 0.5 |


From CCCC(C)/N=N\C

| product | barrier (kcal/mol) | reaction energy (kcal/mol) |
|---|---|---|
| C/C=N/NC.C=CC | 56.5 ± 0.6 | 15.8 ± 0.6 |
| C=N/N=C(/C)CCC.[H][H] | 68.3 ± 0.6 | 17.1 ± 0.6 |
| C.C=N/N=C/CCC | 75.1 ± 0.6 | 5.0 ± 0.6 |


From CC1=C=NC=C1Br

| product | barrier (kcal/mol) | reaction energy (kcal/mol) |
|---|---|---|
| CC(=C=CBr)C#N | 20.4 ± 2.1 | -49.5 ± 2.1 |
| C=C1C=NC=C1Br | 40.4 ± 2.1 | -62.3 ± 2.1 |
| CC1(Br)C#CN=C1 | 81.1 ± 2.1 | 32.3 ± 2.1 |